Computed reactant, transition state and product (electronic energies, gas phase; from a machine-learned potential, ±0.5 kcal/mol)

CCCC#CN=O → [O-][N+]#CC1CCC1

14
reactant, positions in Å
C 0.56 -1.56 0.43
C -0.77 -0.89 0.72
C -0.62 0.62 0.94
C -0.12 1.32 -0.25
C 0.27 1.81 -1.29
N 0.75 2.58 -2.32
O 0.79 2.03 -3.41
H 1.02 -1.16 -0.47
H 1.26 -1.42 1.25
H 0.43 -2.63 0.28
H -1.46 -1.05 -0.11
H -1.22 -1.31 1.61
H -1.57 1.07 1.21
H 0.07 0.82 1.76

14
transition state, 51.1 kcal/mol above the reactant
C 0.69 -1.16 0.45
C -0.71 -0.74 0.88
C -0.53 0.77 1.00
C 0.59 0.98 -0.04
C 0.15 1.00 -1.37
N -0.01 1.17 -2.52
O -0.23 1.32 -3.70
H 1.32 -0.08 0.14
H 1.37 -1.41 1.27
H 0.79 -1.85 -0.38
H -1.42 -0.95 0.08
H -1.06 -1.25 1.78
H -1.42 1.35 0.78
H -0.16 1.06 1.99

14
product, -23.7 kcal/mol relative to the reactant
C 0.50 -1.09 0.35
C -0.90 -0.73 0.89
C -0.43 0.74 1.01
C 0.71 0.41 0.01
C 0.36 0.73 -1.38
N 0.04 0.94 -2.47
O -0.29 1.17 -3.62
H 1.69 0.83 0.23
H 1.17 -1.38 1.15
H 0.57 -1.80 -0.47
H -1.66 -0.84 0.12
H -1.23 -1.22 1.80
H -1.12 1.53 0.73
H -0.01 0.94 1.99

Bond lengths, start to saddle to product (Å; atoms in order): C1–H8 1.09, 1.29, 2.26; C1–C4 3.04, 2.20, 1.56; C4–H8 2.73, 1.30, 1.09